Loss of hydrogen chloride, calculated reaction energy and barrier (gas phase, electronic energies; products apart; closed-shell steps only; machine-learned potential, ±0.6 kcal/mol)

reaction energy, barrier in kcal/mol
- CO[C@]1(N)C=CC[C@H](Cl)O1 → COC1(N)C=CC=CO1.Cl: 12.1, 41.0
- C[C@@H]1[C@@H](Cl)N=NC[C@H]1N → C[C@@H]1C=NN=C[C@H]1N.Cl: 7.9, 42.7
- CC(P)(Cl)CN → C=C(P)CN.Cl: 20.2, 47.1
- C[C@H](CO)C(=O)O[C@H](Cl)CBr → CC(CO)C(=O)O/C=C/Br.Cl: 25.0, 48.1
- C=CCOC/C(=C/C)CCl → C=CCOCC(=C)C=C.Cl: 16.8, 49.2
- CC(CN)C(C)(Cl)Cl → C/C(Cl)=C(/C)CN.Cl: 16.0, 51.9
- C[C@H](ON)[C@](C)(Cl)COCS → C/C(COCS)=C(\C)ON.Cl: 19.6, 55.8
- FC1(Cl)CC=NC1 → Cl.FC1=CC=NC1: 16.9, 57.0
- CC[C@H](Br)[C@H](C)Cl → C/C=C(/Br)CC.Cl: 20.5, 61.5
- OCC[Si@]1(Cl)[C@H](O)[C@H]1Cl → Cl.OCC[Si]1(Cl)C=C1O: 5.5, 61.9